Calculated reactions, lowest barriers found (gas phase, electronic energies; reactants and products apart; closed-shell steps only)

Start: O=C(Cl)C1CO1.OC(O)=CC=S

| product | barrier (kcal/mol) | reaction energy (kcal/mol) |
|---|---|---|
| O=C(O)[C@H](C=S)[C@](O)(Cl)[C@H]1CO1 | 26.0 ± 0.8 | -9.8 ± 0.8 |
| OC(O)=C=CS[C@](O)(Cl)[C@H]1CO1 | 44.9 ± 0.8 | 33.4 ± 0.8 |
| OC1(O)C=CSO[C@]1(Cl)[C@H]1CO1 | 46.8 ± 0.9 | 12.7 ± 0.8 |
| OC(O)(C=C=S)O[C@H](Cl)[C@@H]1CO1 | 59.9 ± 0.8 | 17.1 ± 0.8 |

Start: CC/C(NC)=C(\S)Cl

| product | barrier (kcal/mol) | reaction energy (kcal/mol) |
|---|---|---|
| CC[C@]1(NC)S[C@H]1Cl | 39.4 ± 0.6 | -1.2 ± 0.6 |
| CCC(=C=S)NC.Cl | 46.5 ± 0.6 | 23.7 ± 0.6 |
| C.C=C(NC)C(=S)Cl | 68.4 ± 0.6 | 13.7 ± 0.6 |

Start: CC1(CNS)OO1

| product | barrier (kcal/mol) | reaction energy (kcal/mol) |
|---|---|---|
| C=[NH+][S-].CC(=O)O | 23.4 ± 0.6 | -61.1 ± 0.5 |
| CC(=O)OCNS | 29.5 ± 2.1 | -81.8 ± 0.5 |
| C=C(CNS)OO | 69.5 ± 0.5 | 7.2 ± 0.5 |

Start: CC#CC1O/C1=C1/CCO1

| product | barrier (kcal/mol) | reaction energy (kcal/mol) |
|---|---|---|
| C=C=C=CO/C=C1/CCO1 | 68.5 ± 0.4 | -5.6 ± 0.4 |